Computed reactant, transition state and product (electronic energies, gas phase; ±0.7 kcal/mol)

C#COC(CS)C(=O)CC → C=C=O.CCC(=O)/C=C/S (loss of ketene)

Start (Å)
C -0.22 2.86 -0.80
C -0.81 1.89 -0.40
O -1.46 0.84 0.02
C -0.71 -0.04 0.88
C -0.11 0.68 2.07
S -1.34 1.43 3.16
C 0.35 -0.82 0.09
O 1.24 -1.37 0.70
C 0.18 -0.94 -1.40
C 1.21 -1.86 -2.03
H 0.27 3.73 -1.16
H -1.45 -0.76 1.21
H 0.52 -0.02 2.62
H 0.52 1.50 1.73
H -1.76 0.28 3.72
H 0.22 0.06 -1.83
H -0.84 -1.29 -1.58
H 1.19 -2.85 -1.58
H 2.22 -1.46 -1.89
H 1.03 -1.95 -3.10

Saddle point (Å), 30.2 kcal/mol above the start
C 0.41 3.31 0.27
C -0.06 2.52 -0.57
O -0.52 1.48 -1.01
C -0.55 0.22 0.60
C -0.06 0.95 1.71
S -1.24 1.45 2.97
C 0.35 -0.76 -0.10
O 1.48 -0.93 0.31
C -0.21 -1.48 -1.30
C 0.63 -2.67 -1.72
H 0.84 4.23 0.61
H -1.62 0.12 0.45
H 0.90 0.61 2.07
H 0.24 2.05 1.23
H -1.38 0.25 3.54
H -0.27 -0.73 -2.10
H -1.24 -1.76 -1.08
H 0.62 -3.44 -0.95
H 1.66 -2.38 -1.89
H 0.24 -3.10 -2.64

Product (Å), -26.7 kcal/mol from the start
C 0.59 3.26 0.25
C 0.58 2.41 -0.75
O 0.56 1.66 -1.64
C -0.76 -0.16 0.89
C -0.35 0.23 2.10
S -1.26 1.32 3.11
C 0.10 -1.09 0.10
O 1.18 -1.47 0.51
C -0.47 -1.54 -1.23
C 0.46 -2.47 -1.98
H 0.94 4.26 0.07
H -1.70 0.17 0.46
H 0.59 -0.14 2.48
H 0.25 2.93 1.21
H -0.43 1.29 4.16
H -0.68 -0.63 -1.81
H -1.44 -2.00 -1.03
H 0.66 -3.36 -1.40
H 1.41 -1.99 -2.19
H 0.01 -2.77 -2.93

Changing bonds at start, saddle and product (Å; atoms numbered as listed): O3–C4 1.44, 2.05, 3.39; C5–H14 1.09, 1.23, 2.91; C1–H14 2.97, 1.60, 1.08